Computed reactions, easiest found (electronic energies, gas phase; products apart; ±0.5 kcal/mol)

Reactions of C#C/C=C(/Cl)NC

| product | barrier (kcal/mol) | reaction energy (kcal/mol) |
|---|---|---|
| C=C=C/C(Cl)=N/C | 40.3 | -7.1 |
| C#CC#CNC.Cl | 49.7 | 34.7 |
| C#CC/C(Cl)=[NH+]\[CH2-] | 56.8 | 36.0 |